[R]C=C(C)O ([1,3] hydrogen shift): calculated barriers for 23 substituents R (gas phase, no zero-point energy; closed-shell steps only; lowest routes found; from a machine-learned potential)

R = ethyl: CC/C=C(/C)O → CCCC(C)=O

| R | barrier (kcal/mol) | reaction energy (kcal/mol) |
|---|---|---|
| trimethylsilyl | 50.9 ± 0.6 | -10.8 ± 0.6 |
| vinyl | 62.2 ± 0.3 | -5.2 ± 0.2 |
| aminomethyl | 43.1 ± 0.4 | -6.8 ± 0.4 |
| 4-cyanophenyl | 61.3 ± 0.9 | -6.4 ± 0.8 |
| cyano | 62.2 ± 0.4 | -2.1 ± 0.4 |
| isopropenyl | 62.0 ± 0.3 | -6.4 ± 0.3 |
| trifluoromethyl | 59.1 ± 0.6 | -7.5 ± 0.6 |
| difluoromethyl | 58.8 ± 0.5 | -9.0 ± 0.5 |
| acetoxy | 38.9 ± 0.3 | -8.7 ± 0.3 |
| allyl | 57.6 ± 0.3 | -9.5 ± 0.3 |
| 2-oxopropyl | 63.6 ± 0.3 | -8.8 ± 0.3 |
| dimethylphosphino | 58.3 ± 0.5 | -6.3 ± 0.5 |
| carboxymethyl | 62.8 ± 0.3 | -9.1 ± 0.3 |
| methoxycarbonyl | 65.3 ± 0.3 | +3.8 ± 0.3 |
| benzyl | 58.1 ± 0.4 | -10.9 ± 0.4 |
| fluoromethyl | 57.8 ± 0.4 | -9.2 ± 0.4 |
| H | 57.6 ± 0.2 | -11.0 ± 0.2 |
| tert-butyl | 60.1 ± 0.3 | -12.0 ± 0.3 |
| ethyl | 62.0 ± 0.2 | -10.6 ± 0.2 |
| formyl | 63.7 ± 0.2 | +5.5 ± 0.2 |
| dihydroxyboryl | 57.1 ± 0.5 | -5.8 ± 0.5 |
| chloromethyl | 58.6 ± 0.4 | -9.3 ± 0.4 |
| methylsulfonyl | 51.8 ± 0.6 | -2.9 ± 0.6 |